Computed reactions, easiest found (gas phase, no zero-point energy; relative to separate molecules; products in contact; ±0.7 kcal/mol)

reactant: C=C1OCNO1.CC=C=CCCl
product: CC#C[C@@H](CCl)C[C@@H]1OCNO1
barrier: 39.7 kcal/mol
reaction energy: -24.5 kcal/mol

* * *

reactant: O=C(O)C1CO1.[CH2-][S+](C)C
product: C[S+](C)C.O=C([O-])C1CO1
barrier: -10.1 kcal/mol
reaction energy: -27.0 kcal/mol

reactant: O=C(O)C1CO1.[CH2-][S+](C)C
product: [CH2-][S+](C)CC(O)(O)C1CO1
barrier: 78.1 kcal/mol
reaction energy: -6.3 kcal/mol

* * *

reactant: C=C=CC.C=P(C)(C)C
product: C=C1CP(C)(C)(C)C1C
barrier: 19.3 kcal/mol
reaction energy: -21.8 kcal/mol

reactant: C=C=CC.C=P(C)(C)C
product: C=C=C(C)P(C)(C)(C)C
barrier: 22.8 kcal/mol
reaction energy: 0.3 kcal/mol

reactant: C=C=CC.C=P(C)(C)C
product: CC=C1CP(C)(C)(C)C1
barrier: 24.2 kcal/mol
reaction energy: -22.0 kcal/mol

reactant: C=C=CC.C=P(C)(C)C
product: C=C=CCP(C)(C)(C)C
barrier: 34.4 kcal/mol
reaction energy: 2.7 kcal/mol